Isomers by computed energy, kJ/mol (gas phase, no zero-point energy; best shapes found; machine-learned potential)

C#C/C(F)=C(\C)C(C)=C=C < C=C=C(C)C(=C)C(F)=C=C < C=C=C(F)C1(C)CC1=C=C < CC1=C2CC=C=C(F)C12C < C=C=C(C)C1CC=C=C1F
0, 13 ± 3, 87 ± 3, 116 ± 3, 137 ± 3

---

CC1=NC=NSO1 < CC(=O)N1C2N=S21 < CC(=O)/N=C\N=S < CC1=NC2SN2O1 < C=C([O-])/N=C\[NH+]=S < CC12ON1C=NS2
0, 13 ± 9, 71 ± 9, 115 ± 9, 123 ± 9, 157 ± 9